Lowest calculated barriers found (electronic energies, gas phase; products apart; from a machine-learned potential)

reaction, barrier, reaction energy (kcal/mol)
CC(C)(C)C(O)CCBN -> CC(C)(C)C1CC[BH-]([NH3+])O1 | 16 ± 1 | -8 ± 1
CC(C)(C)C(O)CCBN -> CCC(OBN)C(C)(C)C | 51 ± 1 | -30 ± 1
CC(C)(C)C(O)CCBN -> CC(C)C.NBCCC=O | 90 ± 1 | 14 ± 1
CC(C)(C)C(O)CCBN -> B=N.CCC(O)C(C)(C)C | 96 ± 1 | 33 ± 1
C/C=C(CCO)/N=C/Cl -> C[C@@H]1C(CCO)=N[C@H]1Cl | 34 ± 1 | 0 ± 1
C/C=C(CCO)/N=C/Cl -> C=C(CC)/N=C/Cl.C=O | 45 ± 1 | 21 ± 1
C/C=C(CCO)/N=C/Cl -> C=C/C(CCO)=N\CCl | 71 ± 2 | 6 ± 1
C/C=C(CCO)/N=C/Cl -> CC1OCC/C1=N/CCl | 79 ± 1 | -6 ± 1
C=C(C)/C(C)=C(/C)C(=C)S -> CC1=C(C)C(C)(C)CC1=S | 33 ± 1 | -34 ± 1